Isomers by computed energy, kcal/mol (electronic energies, gas phase; best shapes found; machine-learned potential, ±0.6 kcal/mol)

CC1(C)SCNC1=S  0.0
CC1CSCNC1=S  4.5
CC1(C)SCN=C1S  8.1
C=C(C)C(=S)NCS  16.4
CC(C)=C(S)NC=S  18.5
CC1(C)SC=[NH+][C-]1S  42.9
CC1(C)[SH+]CN=C1[S-]  46.8